Loss of propene: 12 computed examples (electronic energies, gas phase; products apart; closed-shell steps only; ±0.03 eV)

(barrier, reaction energy; eV)
C=C(C)C1CN=NN1 | C=CC.c1c[nH]nn1 | 3.22 | 0.00
C=C(C)C(O)(CC)/N=C/C | C/C=N/C(=O)CC.C=CC | 3.56 | 0.36
C=CC[SiH](C)NC(=C)CO[SiH3] | C=C(CO[SiH3])/N=[SiH]/C.C=CC | 2.31 | 2.13
CC#CC(F)(C(C)C)C(C)C | C=CC.CC=C=C(F)C(C)C | 2.72 | 1.28
C=CCC(S)C/N=C/C | C/C=N/CC=S.C=CC | 1.86 | 1.05
C/C=C(\OC(C)C)C(C)=S | C=CC.CCC(=O)C(C)=S | 2.13 | 0.42
CC(C)N(C#N)C(C)O | C=CC.CC(O)N=C=N | 2.39 | 1.15
CCCC(C)(C)C(=S)OCC | C=CC.CCOC(S)=C(C)C | 2.58 | 1.71
CC(C)N(C#N)C(C)O | C=CC.CC(O)NC#N | 3.25 | 0.97
C=CCC(C)(S)N(C)C | C=CC.CC(=S)N(C)C | 1.74 | 0.03
C=CC[SiH](C)NC(=C)CO[SiH3] | C=C(CO[SiH3])/[NH+]=[Si-]\C.C=CC | 2.70 | 1.76
CCCB1OCOC1F | C=CC.FC1BOCO1 | 2.09 | 1.47